Loss of ethane, calculated barrier and reaction energy (gas phase, no zero-point energy; products apart; closed-shell steps only; from a machine-learned potential)

barrier, reaction energy in kJ/mol
CC/C(O)=N\CN>>CC.NCN=C=O  358 ± 2  16 ± 2
CCC(=O)N/C(C)=N/C>>C/N=C(\C)N=C=O.CC  361 ± 3  70 ± 3
C/C=C(\CC)C1=C(O)CNN1>>CC.CC=C=C1NNCC1=O  340 ± 3  104 ± 3
CC[C@@](C)(N)[C@H](N)F>>CC.CC(=N)C(N)F  444 ± 2  78 ± 2
C=C(OC)C(O)CC>>C=C(C=O)OC.CC  375 ± 2  60 ± 1
CCCC(CC)NCC>>CC.CCC/C=N/CC  439 ± 3  59 ± 3